Calculated relative energies of isomers, kJ/mol (gas phase, no zero-point energy; best shapes found; from a machine-learned potential, ±2 kJ/mol)

NC=C=C(F)CC=O  0
CC(=O)C(N)C#CF  61
N/C(C#CF)=C/CO  103
F/C=C1/N[C@@H]1[C@@H]1CO1  146
N[C@@H](C#CF)[C@@H]1CO1  175